Calculated reactions, lowest barriers found (gas phase, no zero-point energy; reactants and products apart; closed-shell steps only; from a machine-learned potential)

product, barrier, reaction energy (kcal/mol)

C[Si](C)(Cl)CS(C)(=O)=O.O=[O+][O-]
C[Si](C)(Cl)C(OOO)S(C)(=O)=O	27.3 ± 2.2	-39.7 ± 0.9
C[Si](C)(Cl)CS(=O)(=O)COOO	32.6 ± 2.2	-39.0 ± 0.8


Cc1ccc(C[Si](C)(C)Cl)cc1.O=[O+][O-]
CC1=C[C@@H]2OOO[C@]2(C[Si](C)(C)Cl)C=C1	10.2 ± 1.1	-24.5 ± 1.1
Cc1ccc(C[Si](C)(Cl)COOO)cc1	28.2 ± 2.3	-38.5 ± 1.1
Cc1ccc(C[Si](C)(C)OOOCl)cc1	37.8 ± 1.1	-0.4 ± 1.1


C[Si](C)(C)Cl.O=[O+][O-]
C[Si](C)(Cl)COOO	26.9 ± 2.1	-38.6 ± 0.6
COOO[Si](C)(C)Cl	29.2 ± 2.1	-63.1 ± 0.6


CC#CC[Si](C)(C)Cl.O=[O+][O-]
CC1=C(C[Si](C)(C)Cl)OOO1	7.4 ± 0.8	-64.3 ± 0.8
C=C=C(C)OOO[Si](C)(C)Cl	24.9 ± 2.1	-61.4 ± 0.8
CC#CCOOO[Si](C)(C)Cl	29.3 ± 2.1	-62.0 ± 0.8


CSC[Si](C)(C)Cl.O=COO
CS(=O)C[Si](C)(C)Cl.O=CO	7.7 ± 0.8	-50.1 ± 0.8
C[Si](C)(O)Cl.[CH2-][S+](C)OC=O	45.4 ± 2.1	-49.0 ± 0.8
CSC[Si@@](C)(Cl)O[C@H](C)OO	59.9 ± 0.8	-29.8 ± 0.8


C[Si](C)(C)Cl.O=COO
C[Si](C)(C)OO.O=CCl	47.0 ± 0.6	+17.6 ± 0.6
C[Si](C)(C)C(=O)OO.Cl	69.0 ± 0.7	+24.8 ± 0.6


C[Si](C)(Cl)CCCO.O=COO
C[C@@H](OO)O[Si@](C)(Cl)CCCO	61.0 ± 0.8	-27.2 ± 0.8


C=P.C[Si](C)(Cl)CBr
C[Si](C)(Cl)CPCBr	56.4 ± 0.6	-29.8 ± 0.6
C[Si](C)(C=P)CBr.Cl	57.4 ± 0.6	+23.5 ± 0.6
CPC(Br)[Si](C)(C)Cl	66.6 ± 0.6	-30.1 ± 0.6
C[Si](Cl)(CBr)CCP	67.7 ± 0.6	-21.9 ± 0.6
CCP[Si](C)(Cl)CBr	68.2 ± 0.6	-26.2 ± 0.6